Isomers by computed energy, kJ/mol (gas phase, electronic energies; best shapes found; machine-learned potential, ±2 kJ/mol)

| isomer | energy |
|---|---|
| C=C(C#N)C=C=O | 0 |
| C=CC(=C=O)C#N | 6 |
| N#CC1CC1=C=O | 86 |
| N#C[C@]12C[C@H]1C2=O | 113 |
| N=C=C1C=CC1=O | 124 |
| N=C=C1CC1=C=O | 234 |

| isomer | energy |
|---|---|
| NCc1cc(=O)cco1 | 0 |
| N/C=C1/C=C(O)C=CO1 | 66 |
| O=C1C=COC2(CN2)C1 | 91 |
| OC1=CC2(CN2)OC=C1 | 139 |
| O=C1C=C2CNC(C1)O2 | 153 |

| isomer | energy |
|---|---|
| C/C=C\C1=C(C)OC(=O)C1 | 0 |
| C=CCC1=C(C)OC(=O)C1 | 17 |
| C=C1OC(=O)C[C@]12C[C@@H]2C | 49 |
| CC(=O)[C@]1(C=C=O)C[C@@H]1C | 117 |

| isomer | energy |
|---|---|
| CC1(C)NC(O)(F)CO1 | 0 |
| CC(C)=NC(O)(F)CO | 41 |
| CC(C)(O)/N=C(\F)CO | 49 |
| C=C(C)NC(O)(F)CO | 55 |